Calculated reactions (electronic energies, gas phase; ±0.6 kcal/mol)

Reactions of C=COC(C)(C)C(=S)Cl

| product | barrier (kcal/mol) | kind |
|---|---|---|
| CC(C)=C(Cl)SCC=O | 23.9 | [3,3] sigmatropic shift |
| CC1(C)OC(Cl)CC1=S | 26.7 |  |
| C=C(C)C(=S)Cl.CC=O | 39.1 | loss of acetaldehyde |